Computed reactions, easiest found (gas phase, electronic energies; from a machine-learned potential, ±0.5 kcal/mol)

product, barrier, reaction energy (kcal/mol)

C/N=C(N)/N=C\O
CN/C(N)=N\C=O	1.0	-6.8  ([1,5] hydrogen shift)